Loss of hydrogen, calculated (electronic energies, gas phase; products apart; closed-shell steps only; from a machine-learned potential, ±2 kJ/mol)

(barrier, reaction energy; kJ/mol)
- CC/C(=C/OC)C1(C)[BH2-][OH+]1 → CC/C(=C/OC)C1(C)BO1.[H][H]: 166, 37
- C=C(CCO)[SiH2]C → C=C1CCO[SiH]1C.[H][H]: 169, -43
- CC/C(N)=C(/N)O → C/C=C(/N)C(N)=O.[H][H]: 229, 38
- NC1=NCCC1 → NC1=CCC=N1.[H][H]: 286, 159
- CC/C(N)=C(/N)O → CCC(=N)C(=N)O.[H][H]: 296, 73
- CC(C)(C=N)CCN → CC(C)(C=N)CC=N.[H][H]: 442, 123